Lowest calculated barriers found (electronic energies, gas phase; closed-shell steps only)

product, barrier, reaction energy (kJ/mol)

C=C[C@@H]1C[C@H]1CC
CCC1CC=CC1	229 ± 8	-96 ± 1
C/C=C\C=C\CC	254 ± 1	-46 ± 1
C=C(/C=C\C)CC	258 ± 1	-35 ± 1

---

N#CC[C@@H]1C[C@H]1/C=C\C(F)F
N#C/C=C\C/C=C/CC(F)F	244 ± 3	-38 ± 3
N#CC/C=C/C/C=C\C(F)F	261 ± 9	-15 ± 3
CC(/C=C/C=C(F)F)CC#N	295 ± 3	-28 ± 3
N#CCCC/C=C/C=C(F)F	296 ± 3	-24 ± 3
FC(F)/C=C\[C@@H]1C[C@H]1[C@H]1C=N1	354 ± 9	+180 ± 3